Substitution at oxygen: 8 computed examples (gas phase, electronic energies; relative to the pair in contact; products in contact; closed-shell steps only)

(barrier, reaction energy; kcal/mol)
CC(Br)[N+](=O)[O-].[CH2-]C#N → CC(Br)N=O.N#CC[O-]: 15.5 ± 0.6, -18.8 ± 0.6
CC(Br)[N+](=O)[O-].C[S-] → CC(Br)N=O.CS[O-]: 22.4 ± 0.6, 3.0 ± 0.6
CC(Br)C=O.O=[N+]=O → CC(Br)/C=[O+]/[O-].N#[O+]: 33.5 ± 0.6, 27.8 ± 0.6
CC(Br)[N+](=O)[O-].O=[N+]=O → CC(Br)N([O-])[O+]=O.N#[O+]: 38.6 ± 0.7, 30.8 ± 0.7
CC(Br)CO.O=[N+]=O → CC(Br)C[OH+][O-].N#[O+]: 45.9 ± 0.6, 40.2 ± 0.6
C=[N+]([O-])[O-].O=Cc1cccs1 → C=N[O-].O=CC1=CC=CS1=O: 60.6 ± 0.8, 36.1 ± 2.1
COC(=O)CCBr.[C-]#N → CO[C]CCBr.[N-]=C=O: 72.8 ± 0.7, 46.1 ± 0.6
FC(F)(F)OCCBr.[C-]#N → F[C-](F)F.N#COCCBr: 85.6 ± 0.8, 45.0 ± 0.7